Calculated reactions and barriers (gas phase, electronic energies; relative to separate molecules; closed-shell steps only; from a machine-learned potential, ±0.7 kcal/mol)

C=C/[CH:1]=[CH:2]/B(O)O.CN[CH3:3] → C=C[CH:1]([CH2:2]B(O)O)[CH2:3]NC (addition): broken C3-H4; formed C1-C3, C2-H4; Ea = 83.9 kcal/mol, reaction energy -18.1 kcal/mol